Addition, calculated barrier (gas phase, electronic energies; relative to separate molecules; closed-shell steps only)

barrier in kcal/mol
BC(=C=O)CC.C=CCCCF | CCC(BCCCCCF)=C=O | 7 ± 1
CO/C=C\N=S.Nc1nnco1 | COC(/C=N\S)n1ncoc1=N | 11 ± 2
COC(=O)/C=C/C(=O)O.[CH2-][S+](C)C | CO/C([O-])=C/C(C[S+](C)C)C(=O)O | 12 ± 1
C/C(=C\O)NO.NC(=C=S)CCl | C[C@](C=O)(NO)[C@](N)(C=S)CCl | 21 ± 1
C=COC=C.CC12C=C1N2 | C=CO[C@H](C)[C@H]1C2=N[C@]21C | 22 ± 1
CC(O)C(=S)Br.NC1(N)C=CC1 | C[C@H](O)[C@@](S)(Br)[C@H]1C=CC1(N)N | 26 ± 1
CC1(N=O)C=N1.C[C@H]1N2C[C@@]12N | C[C@H]1N2C[C@@]12N[C@@H]1N[C@]1(C)N=O | 27 ± 1
CC/N=C(/C)S.CC1=CC(=O)S1 | CCN(C(C)=S)C1(C)CC(=O)S1 | 27 ± 1
C1C2SN12.C=C(CC)N=S | CC/C(CC12CN1S2)=N/S | 30 ± 2
C/N=C\C(=O)O.C=C(C#N)CN | C=N[C@H](C(=O)O)[C@](C)(C#N)CN | 31 ± 1
BrCC1=NC1.CCN1OC(C)=C1C | C=C1ON(CC)[C@]1(C)N1C[C@H]1CBr | 31 ± 1
C=C(C=S)NC.N[C@H]1[SiH2][C@@H]1Cl | CN[C@@](C)(C=S)[Si@@H]1[C@H](N)[C@H]1Cl | 31 ± 1
C#CC.C[C@H]1C(=N)[C@H]1C | C=C=CN[C@H]1[C@@H](C)[C@H]1C | 36 ± 1
CC#CC(C)O.FCOC1=NC1 | CC(O)=C=C(C)N1CC1OCF | 36 ± 1
NC#CON.O=c1occoc1=O | NC#CONC1(O)OC=COC1=O | 36 ± 1
C/C(F)=C/N.C=C(C)PCC | C=C(F)C(N)C(C)(C)PCC | 37 ± 1
CC(=O)C1=NN1.O=NC(=O)CO | CC(O)(OCC(=O)N=O)C1=NN1 | 38 ± 2
CCP.NC1=NCC1=O | CCPC1(O)CN=C1N | 38 ± 1
C/C(F)=C/N.C=C(C)PCC | CCPC(C)CN/C=C(/C)F | 56 ± 1
C=CCC(N)O.NS[SiH2]O | NS[SiH2]OCCCC(N)O | 56 ± 1
C#CB(N)CC.OCO | C=C(OCO)B(N)CC | 57 ± 1
CC[Si](C)(S)Br.O=C=C/C=N\O | CC[Si](S)(Br)CC(=O)/C=C\NO | 65 ± 1
CPC1CO1.F/C=C\Br | CP([C@H]1CO1)[C@H](F)CBr | 72 ± 1
C=CCC(N)O.NS[SiH2]O | NC(O)CCCNS[SiH2]O | 72 ± 1
C/C(F)=C/N.C=C(C)PCC | C=C(C)P[C@H](C)[C@](C)(F)[CH-][NH3+] | 78 ± 1